Easiest reactions found, calculated (gas phase, no zero-point energy; machine-learned potential, ±2 kcal/mol)

product, barrier, reaction energy (kcal/mol)

From C#CN=C=C=C=C1CN1
C#CN=C=C=C=[C-][NH+]=C	35.0	10.1  (ring opening)
[C]1N=C=CC1=C=C1CN1	64.3	30.4  (ring closure (ring of 5))